Isomers, calculated energies in eV (gas phase, electronic energies; best shapes found; from a machine-learned potential, ±0.02 eV)

| isomer | energy |
|---|---|
| C=C(Cl)C1=C(S)CC1 | 0.00 |
| Cl[C@@H]1C[C@]23CC[C@]12S3 | 1.15 |
| SC12CCC1=C(Cl)C2 | 1.38 |

---

| isomer | energy |
|---|---|
| C/C=N\SC=C=O | 0.00 |
| CC1C(=O)C=[N+]1[S-] | 0.16 |
| C[C@@H]1C(=O)[C@@H]2SN12 | 0.51 |
| CC1=[NH+]C([S-])C1=O | 0.88 |
| CC1=C(O)C2SN12 | 1.45 |
| CC1C(O)=C2SN21 | 2.93 |

---

| isomer | energy |
|---|---|
| CCC(=O)C(C)C(=O)O | 0.00 |
| CCC(O)(C=O)C(C)=O | 0.88 |
| CCC(=O)C(C)(O)C=O | 0.89 |
| CCC1=C(C)OC(O)O1 | 1.13 |
| C=C(C(=O)CC)C(O)O | 1.15 |
| CCC(=O)[C@@]1(C)O[C@@H]1O | 1.65 |
| CC[C@]1(O)O[C@@]1(C)[C]O | 3.81 |

---

| isomer | energy |
|---|---|
| F[C@]12N=CC[C@H]1S2 | 0.00 |
| FC1=N[C@@H]2C[C@H]1S2 | 0.72 |
| FC1=CCC2SN12 | 0.78 |